[1,5] hydrogen shift: 10 computed examples (gas phase, no zero-point energy; closed-shell steps only; from a machine-learned potential, ±3 kJ/mol)

barrier, reaction energy in kJ/mol
C/C=N/C/C(=C/S)CC | C/C=[NH+]/C/C(=C/[S-])CC | 232 | +129
CP(C)c1ccc(C(=O)O)[nH]1 | CP(C)C1C=CC(C(=O)O)=N1 | 227 | +91
C#CCc1ccc(C=C)[nH]1 | C#CCC1=NC(C=C)C=C1 | 220 | +79
CCc1ccc(O)[nH]1 | CCC1C=CC(=O)N1 | 396 | -37
c1ccc(-c2ccc[nH]2)cc1 | C1=CC(c2ccccc2)=NC1 | 201 | +54
CC(C)(C)c1ccc(S)[nH]1 | CC(C)(C)C1C=CC(S)=N1 | 201 | +47
N[C@@H]1C=NC(=O)[C@](F)(Cl)O1 | NC1=CN=C(O)C(F)(Cl)O1 | 330 | -23
C=CC1=C(Br)C1C=C | C=CC1=C(Br)C/1=C/C | 262 | +13
Cc1ccc(CO)[nH]1 | C=C1C=CC(CO)N1 | 381 | +84
FC(F)(F)c1ccc[nH]1 | FC(F)(F)C1C=CC=N1 | 214 | +64